[1,3] shift of a group: 6 computed examples (gas phase, electronic energies; closed-shell steps only; from a machine-learned potential)

barrier, reaction energy in kJ/mol
C[SiH2]C(O)=C=S → C[SiH2]C#CSO: 302 ± 9, 43 ± 2
CC1=CC(F)CO1 → CC1(F)C=CCO1: 206 ± 2, -12 ± 2
C=C1[C@@H]2CS[C@H]1[C@H](Cl)N2 → Cl[C@@H]1NCC2=CCS[C@H]21: 272 ± 9, -3 ± 3
CC/C=C(\CN)ONC → CCC(NC)C(=O)CN: 146 ± 9, -195 ± 3
CC(C)=C=C=C(C)CCl → C=C(C)C(Cl)=C=C(C)C: 194 ± 9, -33 ± 3
C[C@@H]1C(=S)[C@@H]1Cl → CC1C=C1SCl: 272 ± 9, 66 ± 2